[1,3] hydrogen shift, calculated (gas phase, electronic energies; closed-shell steps only; machine-learned potential, ±0.6 kcal/mol)

barrier, reaction energy in kcal/mol
- O=c1cc[nH][nH]c1=O → O=C1NNC=C=C1O: 68, 46
- C=C(N)P(C)C1(C)CCOC1 → CC(=N)P(C)C1(C)CCOC1: 63, -2
- BCC(N)(C=S)CC → [BH2-]=CC([NH3+])(C=S)CC: 40, 22
- CNP(=[NH2+])=C(C)[O-] → C=C(O)P(N)NC: 71, 11
- CC(=O)[C@@]1(NCl)C[C@@H]1S → C=C(O)[C@@]1(NCl)C[C@@H]1S: 72, 14
- CC(=O)N/C=C\C(=O)OO → C=C(O)N/C=C\C(=O)OO: 73, 26
- Cc1ccc(/C=C/C(N)=O)cc1 → Cc1ccc(/C=C/C(=N)O)cc1: 46, 11
- CC/C=N/SCC(=O)CC → CC/C=N/S/C=C(/O)CC: 64, 10
- C/N=C1\CC1(N)CNC → C[N-]C1=CC1([NH3+])CNC: 57, 44
- CC(=S)CC1(C)CO1 → C/C(S)=C\C1(C)CO1: 58, 4
- CN/C=N/C(=O)CNO → C/N=C/NC(=O)CNO: 49, 2
- CC(CN)C(N)=O → CC(CN)C(=N)O: 48, 13
- NCC(Br)CC(=O)O → NCC(Br)C=C(O)O: 74, 23
- CS(=O)(=O)CC(O)CN → CS(=O)(O)=CC(O)CN: 65, 46
- CCC(=O)C1CC=C1O → C/C=C(\O)C1CC=C1O: 74, 11